[R][SiH2]Cl with pyridine (addition): calculated barriers for 5 substituents R (gas phase, electronic energies; relative to separate molecules; lowest routes found; ±0.7 kcal/mol)

R = dimethylamino: CN(C)[SiH2]Cl.c1ccncc1 → CN(C)[SiH](Cl)N1C=CC=CC1

barrier, kcal/mol
CO[SiH2]Cl.c1ccncc1 → CO[SiH](Cl)N1C=CC=CC1: 44.0
CC[SiH2]Cl.c1ccncc1 → CC[SiH](Cl)N1C=CC=CC1: 45.2
CC(=O)[SiH2]Cl.c1ccncc1 → CC(=O)[SiH](Cl)N1C=CC=CC1: 38.1
C[SiH2]Cl.c1ccncc1 → C[SiH](Cl)N1C=CC=CC1: 40.5
CN(C)[SiH2]Cl.c1ccncc1 → CN(C)[SiH](Cl)N1C=CC=CC1: 42.8